Isomers, calculated energies in eV (gas phase, electronic energies; best shapes found; ±0.03 eV)

C[C@@H]1C[C@H](Br)/C1=C(\Br)C#N < CC1CC(Br)=C1C(Br)=C=N < N=C=C(Br)[C@@]12C[C@@H]1C[C@@H]2Br
0.00, 1.08, 1.33